Lowest calculated barriers found (electronic energies, gas phase; reactants and products apart; closed-shell steps only; from a machine-learned potential)

From C/N=C/CC#N.[C-]#[N+]/C=C/C
1. C/C=[C-]/[N+]#CC(CC#N)NC; barrier 1.82 ± 0.03 eV, ΔE 1.13 ± 0.03 eV
2. C#CC.[C-]#[N+]C(=N)C/C=N/C; barrier 3.66 ± 0.03 eV, ΔE 1.27 ± 0.03 eV
From CC(=O)CC(C)N
1. C=C(C)O.CC=N; barrier 1.94 ± 0.02 eV, ΔE 1.32 ± 0.02 eV
2. C[C@H]1C[C@](C)(O)N1; barrier 2.33 ± 0.02 eV, ΔE 0.68 ± 0.02 eV
3. C/C(O)=C\C(C)N; barrier 3.02 ± 0.02 eV, ΔE 0.58 ± 0.02 eV
4. C=CCC(C)=O.N; barrier 3.10 ± 0.02 eV, ΔE 0.85 ± 0.02 eV
5. C/C(O)=C/C(C)N; barrier 3.23 ± 0.02 eV, ΔE 0.30 ± 0.02 eV
6. C.CC(=O)CC=N; barrier 3.88 ± 0.09 eV, ΔE 0.81 ± 0.02 eV
7. C[C@@]1(O)C[C@@H](N)C1; barrier 4.07 ± 0.02 eV, ΔE 0.82 ± 0.02 eV
From CC(N)C1CCC1
1. C=C.C=CC(C)N; barrier 3.02 ± 0.09 eV, ΔE 0.99 ± 0.02 eV
2. CC=C1CCC1.N; barrier 3.31 ± 0.02 eV, ΔE 0.69 ± 0.02 eV
3. C.N=CC1CCC1; barrier 3.72 ± 0.09 eV, ΔE 0.71 ± 0.02 eV
4. C[C@H]1CCN[C@H]1C; barrier 4.06 ± 0.09 eV, ΔE -0.60 ± 0.02 eV